Calculated reactions, lowest barriers found (gas phase, electronic energies; ±0.8 kcal/mol)

From C/N=C(\C)COc1ccccc1
1. C=C(C)N(C)C1C=CC=CC1=O; barrier 49.2 kcal/mol; ΔE +19.2 kcal/mol  ([3,3] sigmatropic shift)
2. CN/C(C)=C/Oc1ccccc1; barrier 63.0 kcal/mol; ΔE +3.2 kcal/mol  ([1,3] hydrogen shift)